Ring opening: 10 computed examples (electronic energies, gas phase; closed-shell steps only)

barrier, reaction energy in kcal/mol
C1=NCN2CCC=12 | C=[N+]1CC[C-]1C#N | 13 ± 1 | -44 ± 1
CC(CO)C1=C(O)N1CO | CC(CO)/C([C]O)=N\CO | 19 ± 1 | -7 ± 1
CC1=CC(C#CO)O1 | CC(=O)/C=C/C#CO | 19 ± 1 | -30 ± 1
N=C(F)C1C=CN1N | N=C(F)/C=C\C=N\N | 23 ± 1 | -28 ± 1
C[C@H]1C=C([C@@H](C)O)O1 | C/C=C/C(=O)C(C)O | 24 ± 1 | -28 ± 1
C#C[C@H]1C=C(N)[C@]1(C)Cl | C#C/C=C/C(N)=C(\C)Cl | 30 ± 1 | -8 ± 1
S[C@@]12C[C@@H](C1)NO2 | [O-]NC1CC(=[SH+])C1 | 43 ± 2 | 38 ± 2
C/N=C(\C)N1[C@H](C)[C@H]1C | C/C=[N+]([CH-]C)/C(C)=N/C | 49 ± 1 | 31 ± 1
CC1N=C1CN(C)N | C/C=N\[C]CN(C)N | 51 ± 1 | 11 ± 1
CCC/N=C1\SCONP1C | CCCN=C=[S+]CON[P-]C | 68 ± 2 | 66 ± 2